Calculated reaction path (electronic energies, gas phase; ±2 kJ/mol)

C=C(CO)CC(O)OC → C=C(C)CO.COC=O

Reactant (Å):
C -1.46 0.94 1.97
C -1.18 0.75 0.68
C -2.22 0.27 -0.30
O -3.46 -0.07 0.28
C 0.18 1.01 0.12
C 0.84 -0.22 -0.51
O 0.69 -1.37 0.29
O 2.18 0.12 -0.71
C 2.87 -0.85 -1.47
H -0.70 1.28 2.65
H -2.45 0.78 2.36
H -1.82 -0.57 -0.87
H -2.43 1.07 -1.02
H -3.32 -0.82 0.85
H 0.85 1.36 0.90
H 0.15 1.79 -0.65
H 0.38 -0.49 -1.46
H 0.86 -1.12 1.20
H 2.89 -1.82 -0.96
H 2.41 -0.98 -2.46
H 3.89 -0.49 -1.60

Transition state (Å), 181 kJ/mol above it:
C -1.04 0.42 1.70
C -1.13 0.95 0.39
C -2.33 0.69 -0.46
O -3.36 -0.05 0.15
C 0.07 1.28 -0.25
C 0.80 -0.41 -0.50
O 0.45 -1.26 0.39
O 2.14 -0.00 -0.53
C 3.00 -1.11 -0.74
H -0.31 0.89 2.35
H -1.96 0.13 2.18
H -1.99 0.21 -1.39
H -2.77 1.65 -0.75
H -3.04 -0.94 0.29
H 0.86 1.70 0.35
H 0.02 1.68 -1.26
H 0.43 -0.60 -1.52
H -0.41 -0.56 1.31
H 2.92 -1.83 0.07
H 2.77 -1.60 -1.69
H 4.01 -0.71 -0.78

Product (Å), at -26 kJ/mol:
C -1.14 0.95 1.98
C -1.14 1.30 0.52
C -2.24 0.69 -0.30
O -2.38 -0.70 -0.12
C -0.24 2.11 -0.03
C 0.99 -0.90 -1.39
O 0.29 -1.64 -0.75
O 2.31 -0.96 -1.44
C 2.90 -1.99 -0.63
H -0.34 1.46 2.50
H -2.09 1.23 2.43
H -2.10 0.95 -1.36
H -3.20 1.12 0.01
H -1.54 -1.12 -0.37
H 0.54 2.58 0.56
H -0.26 2.34 -1.09
H 0.63 -0.08 -2.02
H -1.03 -0.12 2.12
H 2.61 -1.85 0.41
H 2.57 -2.96 -0.97
H 3.97 -1.87 -0.75

Changing bonds at start, saddle and product (Å; atoms numbered as listed): C5–C6 1.52, 1.86, 3.52; O7–H18 0.96, 1.44, 3.50; C1–H18 3.19, 1.23, 1.09


CN1CC1(C)OCCS → [CH2-]/[N+](C)=C(\C)OCCS (ring opening)

Reactant (Å):
C 0.51 0.94 1.91
N 0.93 1.26 0.55
C 0.15 2.33 -0.09
C 0.03 0.93 -0.56
C 0.71 0.49 -1.82
O -1.21 0.36 -0.28
C -1.31 -1.04 -0.50
C -0.42 -1.86 0.43
S -0.59 -3.60 -0.07
H 0.92 1.70 2.57
H -0.58 0.91 2.02
H 0.92 -0.02 2.20
H 0.71 3.05 -0.66
H -0.71 2.70 0.46
H 1.04 -0.55 -1.77
H 1.59 1.11 -1.97
H 0.04 0.60 -2.67
H -1.08 -1.28 -1.54
H -2.35 -1.28 -0.33
H 0.62 -1.55 0.33
H -0.75 -1.74 1.46
H 0.15 -4.11 0.92

Transition state (Å), 176 kJ/mol above it:
C 0.52 1.41 1.93
N 0.47 1.61 0.50
C 0.22 2.79 -0.19
C -0.02 0.74 -0.40
C 0.66 0.37 -1.68
O -1.12 0.03 0.03
C -1.29 -1.30 -0.44
C -0.40 -2.24 0.36
S -0.65 -3.93 -0.26
H 1.18 2.17 2.34
H -0.46 1.51 2.39
H 0.92 0.42 2.15
H 1.00 3.53 -0.30
H -0.81 3.03 -0.44
H 1.02 -0.67 -1.66
H 1.51 1.03 -1.80
H 0.01 0.48 -2.54
H -1.09 -1.38 -1.51
H -2.34 -1.54 -0.27
H 0.64 -1.95 0.25
H -0.68 -2.19 1.41
H 0.04 -4.55 0.70

Product (Å), at 94 kJ/mol:
C 0.16 1.34 1.69
N 0.26 1.50 0.24
C 0.81 2.65 -0.21
C -0.25 0.53 -0.53
C -0.36 0.78 -1.99
O -1.22 -0.23 0.09
C -1.07 -1.63 -0.13
C 0.06 -2.20 0.70
S 0.21 -3.97 0.29
H 0.81 2.08 2.15
H -0.86 1.49 2.00
H 0.48 0.34 1.97
H 1.42 3.20 0.48
H 0.90 2.80 -1.27
H -0.88 -0.04 -2.48
H 0.62 0.90 -2.45
H -0.92 1.71 -2.18
H -0.90 -1.83 -1.19
H -2.02 -2.08 0.15
H 0.98 -1.69 0.45
H -0.16 -2.08 1.76
H 1.27 -4.21 1.07

Bond lengths, start to saddle to product (Å; atoms in order): C3–C4 1.47, 2.07, 2.39